Computed barriers for different R in [R]C=C=C with hydrogen chloride (addition) (electronic energies, gas phase; relative to separate molecules; lowest routes found; ±0.02 eV)

R = methylthio: C=C=CSC.Cl → C=CC(Cl)SC

R,barrier relative to R = H / eV,reaction energy / eV
methylthio,-1.26,-1.15
mercapto,-0.91,-1.17
fluoro,-0.73,-1.48
chloro,-0.59,-1.24
methyl,-0.53,-1.28
4-(trifluoromethyl)phenyl,-0.47,-1.05
tert-butyl,-0.45,-1.25
cyclobutyl,-0.43,-1.28
4-pyridyl,-0.39,-1.05
trimethylsilyl,-0.24,-1.06
propargyl,-0.22,-1.30
chloromethyl,-0.21,-1.27
silyl,-0.09,-1.02
H,0.00,-1.23
(R = H: 2.06 eV)